Isomers by computed energy, kcal/mol (electronic energies, gas phase; best shapes found; machine-learned potential, ±0.5 kcal/mol)

isomer,energy
CCC(=S)OC,0.0
CO/C=C(/C)S,15.5
C/C=C(\S)OC,16.4

isomer,energy
CSC(C)CCC#N,0.0
CSC1CCC(=N)C1,2.2
CSC1(C)CC[C]N1,38.1